Isomers, calculated energies in kcal/mol (gas phase, no zero-point energy; best shapes found; ±0.6 kcal/mol)

isomer,energy
C[C@@H]1CN[C@@](O)(Cl)[C@@H]1S,0.0
C[C@H](CN)[C@@H](S)C(=O)Cl,1.9
CC(CN)/C(S)=C(\O)Cl,14.9
C[C@H](CN)[C@H]1S[C@]1(O)Cl,17.5

isomer,energy
C/[O+]=C(\O)Cc1ccc(F)cc1,0.0
C/[O+]=C(\O)[C@@H]1[C@H]2C=C(F)C=C[C@H]21,34.4
COC(O)[CH+]c1ccc(F)cc1,34.6
C[OH+]/C(O)=C/c1ccc(F)cc1,42.0

isomer,energy
CC1=CCP=C1C,0.0
C=C1CCP=C1C,5.0
CC1=C(C)P2CC12,28.3
C=CC1(C)P=C1C,35.8

isomer,energy
CC1=CCCC1(C)Cl,0.0
C=C1CCCC(Cl)C1,0.9
CC1(C)CCC=C1Cl,4.1
C=C1CCCC1(C)Cl,5.0
C[C@]12CCC[C@@]1(Cl)C2,10.9

isomer,energy
C=C([S-])C(=[NH2+])C(=S)NC,0.0
C#CC(N)(S)C(=S)NC,18.3
C#CC([NH3+])([S-])C(=S)NC,27.4
C#CC(N)(S)/C(S)=N/C,30.8

isomer,energy
COC(C)CN=C=O,0.0
COC1(C)CNC1=O,8.9
COC1(C)CN=C1O,24.6
C=N/C(O)=C(\C)OC,25.7